Computed reactions, easiest found (gas phase, no zero-point energy; closed-shell steps only; machine-learned potential, ±1.5 kJ/mol)

From C#CC1(C)CCC(=O)O1

| product | barrier (kJ/mol) | reaction energy (kJ/mol) | kind |
|---|---|---|---|
| CC1=C=COC(=O)CC1 | 240 | +68 | [3,3] sigmatropic shift |
| C#CC(=C)CCC(=O)O | 271 | +26 |  |
| C#CC1(C)CC=C(O)O1 | 334 | +104 | [1,3] hydrogen shift |
| C#CC(=O)CCC(C)=O | 381 | +60 |  |
| CC12C=COC(=CC1)O2 | 528 | +173 |  |